Calculated reaction energies (gas phase, electronic energies; reactants and products apart)

C/C=C(\Br)CF.O=CC1NP1O
1. C=C[C@](Br)(CF)[C@@H](O)[C@@H]1NP1O; ΔE -27 ± 4 kJ/mol  (addition)
2. C[C@H](/C(Br)=C\F)[C@H](O)[C@H]1NP1O; ΔE -34 ± 4 kJ/mol  (addition)
3. C=C[C@](Br)(CF)OC[C@@H]1NP1O; ΔE +23 ± 4 kJ/mol  (addition)
4. C[C@H](OP1N[C@H]1C=O)[C@H](Br)CF; ΔE -42 ± 4 kJ/mol  (addition)
5. CCC(Br)(CF)O/C=C1\NP1O; ΔE +11 ± 4 kJ/mol  (addition)

---

CPC1C=C1C.NCC(O)O
1. CP[C@H]1C[C@]1(C)O[C@@H](O)CN; ΔE -162 ± 3 kJ/mol  (addition)
2. CP[C@H]1[C@@H](C)[C@@H]1O[C@H](O)CN; ΔE -154 ± 3 kJ/mol  (addition)

---

COC(C)CO.N/C(C=O)=C/S
1. CO[C@H](C)CO[C@@H](O)/C(N)=C\S; ΔE -35 ± 4 kJ/mol  (addition)
2. C=O.COC(C)CO/C(N)=C\S; ΔE +77 ± 4 kJ/mol

---

C=COCc1ccccc1
1. C=C1C=CC=CC1CC=O; ΔE +55 ± 2 kJ/mol  ([3,3] sigmatropic shift)
2. C1=C[C@H]2C[C@@H]3OCC2=C[C@H]13; ΔE +263 ± 2 kJ/mol
3. C=C.O=Cc1ccccc1; ΔE +24 ± 2 kJ/mol  (loss of ethylene)